Calculated reactions, lowest barriers found (gas phase, electronic energies; products apart; closed-shell steps only)

# CCCC[Si](C)(C)C

| product | barrier (kJ/mol) | reaction energy (kJ/mol) | kind |
|---|---|---|---|
| C=C.CC[Si](C)(C)C | 384 ± 9 | +108 ± 2 | loss of ethylene |
| C=[Si](C)C.CCCC | 385 ± 2 | +215 ± 2 |  |
| C.C=[Si](C)CCCC | 394 ± 2 | +214 ± 2 | loss of methane |
| CCC[Si](C)(C)CC | 509 ± 9 | +12 ± 2 |  |


# CC1=C(N)[C@]2(F)C[C@H]12

| product | barrier (kJ/mol) | reaction energy (kJ/mol) | kind |
|---|---|---|---|
| CC1=CCC(F)=C1N | 101 ± 9 | -187 ± 2 | ring opening |
| C[C@]12C[C@H]1C(F)=C2N | 143 ± 2 | -10 ± 2 | [1,3] shift of a group |
| C=C1CCC(F)=C1N | 250 ± 2 | -191 ± 2 |  |
| CC(=C=N)[C@H]1C[C@@H]1F | 313 ± 3 | -42 ± 2 |  |


# NC(=O)CCS

| product | barrier (kJ/mol) | reaction energy (kJ/mol) | kind |
|---|---|---|---|
| NC1(O)CCS1 | 161 ± 2 | +94 ± 2 |  |
| N=C(O)CCS | 198 ± 2 | +51 ± 2 | [1,3] hydrogen shift |
| N.O=C1CCS1 | 200 ± 2 | +88 ± 2 | loss of ammonia |
| N/C(O)=C\CS | 267 ± 2 | +95 ± 2 | [1,3] hydrogen shift |
| C=CC(N)=O.S | 292 ± 2 | +92 ± 2 | loss of hydrogen sulfide |
| N[C@]1(O)C[C@@H]1S | 308 ± 2 | +154 ± 2 |  |
| C=S.CC(N)=O | 351 ± 2 | +115 ± 2 |  |
| C=C.NC(=O)S | 356 ± 2 | +106 ± 2 | loss of ethylene |
| CCS.N=C=O | 366 ± 2 | +71 ± 2 | loss of isocyanic acid |


# CN(P)[C@]1(C)[C@H]2C(=O)[C@]21C

| product | barrier (kJ/mol) | reaction energy (kJ/mol) | kind |
|---|---|---|---|
| C[NH+](P)C1(C)C2=C([O-])C21C | 272 ± 3 | +216 ± 3 | [1,3] hydrogen shift |
| CN(P)[C@]1(C)C2=C(O)[C@]21C | 352 ± 3 | +147 ± 3 | [1,3] hydrogen shift |


# C=N[C@H]1[C@@H](N)N1C(=C)C

| product | barrier (kJ/mol) | reaction energy (kJ/mol) | kind |
|---|---|---|---|
| C=N/C(=C\N)N=C(C)C | 156 ± 3 | -94 ± 3 |  |
| C=NC(C=N)NC(=C)C | 245 ± 3 | -69 ± 3 |  |


# O=C1OBC=NO1

| product | barrier (kJ/mol) | reaction energy (kJ/mol) | kind |
|---|---|---|---|
| O=C1O[BH-]2C=N[O+]21 | 100 ± 2 | +92 ± 2 | ring closure (ring of 4) |
| B=O.C#N.O=C=O | 128 ± 2 | -158 ± 2 |  |
| O=NC1BOC1=O | 277 ± 2 | +143 ± 2 | [1,3] shift of a group |